Calculated start, saddle point and product (electronic energies, gas phase; ±3 kJ/mol)

CC(=O)NC/C(=N/O)C(=O)O → CC(=O)NCC#N.O.O=C=O

Start (Å)
C 0.135 1.320 0.557
C 0.594 -0.102 0.673
N -0.678 1.596 -0.390
O -1.061 2.940 -0.453
C 0.727 2.243 1.605
O 1.534 1.806 2.378
O 0.324 3.512 1.646
N -0.004 -0.938 -0.333
C 0.280 -2.265 -0.369
C -0.409 -3.055 -1.454
O 1.035 -2.781 0.435
H 1.683 -0.123 0.607
H 0.357 -0.468 1.674
H -1.671 2.962 -1.194
H -0.308 3.677 0.932
H -0.624 -0.522 -1.003
H 0.342 -3.621 -1.999
H -1.088 -3.764 -0.986
H -0.967 -2.430 -2.147

Saddle point (Å), 151 kJ/mol above the start
C 0.186 1.313 0.370
C 0.687 -0.103 0.487
N -0.577 1.629 -0.532
O -0.920 3.489 -0.417
C 0.858 2.317 1.618
O 1.828 1.804 2.096
O 0.177 3.337 1.756
N 0.095 -1.002 -0.467
C 0.076 -2.343 -0.210
C -0.483 -3.206 -1.311
O 0.495 -2.795 0.838
H 1.773 -0.029 0.403
H 0.480 -0.459 1.495
H -1.880 3.412 -0.405
H -0.586 3.585 0.551
H -0.188 -0.659 -1.366
H 0.346 -3.638 -1.869
H -1.046 -4.017 -0.860
H -1.119 -2.652 -1.997

Product (Å), -188 kJ/mol from the start
C -0.241 0.816 0.050
C 0.629 -0.365 0.102
N -0.902 1.760 -0.007
O -1.208 4.801 -0.172
C 1.190 2.904 2.262
O 1.708 1.875 2.112
O 0.679 3.931 2.420
N 0.170 -1.407 -0.780
C -0.032 -2.677 -0.309
C -0.443 -3.683 -1.350
O 0.141 -2.963 0.859
H 1.648 -0.048 -0.121
H 0.618 -0.776 1.110
H -1.278 3.842 -0.158
H -0.915 5.025 0.712
H 0.029 -1.212 -1.753
H 0.453 -4.156 -1.752
H -1.047 -4.447 -0.873
H -0.997 -3.232 -2.171

Bond lengths, start to saddle to product (Å; atoms in order): C1-C5 1.52, 1.74, 3.36; N3-O4 1.40, 1.90, 3.06; O7-H15 0.97, 1.45, 2.58; O4-H15 1.74, 1.03, 0.96


C/C=C([SiH3])/C(F)=C/N → C[C@@H]1C([SiH3])=C(F)[C@H]1N (ring closure (ring of 4))

Start (Å)
C 1.334 2.235 0.753
C 0.242 1.227 0.596
C 0.386 -0.052 0.200
Si 2.048 -0.825 -0.200
C -0.795 -0.896 0.044
F -0.642 -2.166 0.529
C -1.972 -0.592 -0.508
N -3.085 -1.430 -0.496
H 1.126 3.127 0.161
H 1.402 2.553 1.795
H 2.306 1.852 0.451
H -0.758 1.573 0.847
H 1.837 -2.069 -0.960
H 2.811 -1.123 1.029
H 2.850 0.103 -1.022
H -2.101 0.389 -0.941
H -3.625 -1.402 -1.346
H -2.862 -2.378 -0.236

Saddle point (Å), 142 kJ/mol above the start
C 0.661 2.061 0.312
C 0.011 0.738 0.599
C 0.604 -0.536 0.260
Si 2.375 -1.072 0.224
C -0.505 -1.179 -0.214
F -0.749 -2.508 -0.242
C -1.514 -0.236 -0.543
N -2.856 -0.450 -0.291
H -0.046 2.749 -0.154
H 1.008 2.540 1.230
H 1.510 1.950 -0.361
H -0.707 0.733 1.408
H 2.474 -2.383 -0.443
H 2.935 -1.178 1.587
H 3.187 -0.085 -0.518
H -1.293 0.489 -1.311
H -3.507 -0.186 -1.008
H -3.086 -1.317 0.161

Product (Å), 30 kJ/mol from the start
C 0.411 1.945 -0.097
C -0.206 0.642 0.366
C 0.628 -0.638 0.139
Si 2.300 -1.188 0.693
C -0.355 -1.138 -0.617
F -0.497 -2.300 -1.251
C -1.306 0.025 -0.560
N -2.623 -0.109 0.022
H -0.308 2.761 -0.025
H 1.278 2.205 0.509
H 0.739 1.865 -1.133
H -0.576 0.722 1.389
H 2.579 -2.541 0.184
H 2.355 -1.190 2.168
H 3.329 -0.252 0.197
H -1.392 0.562 -1.505
H -3.261 -0.546 -0.629
H -2.588 -0.696 0.846

Bond lengths, start to saddle to product (Å; atoms in order): C2-C7 3.07, 2.14, 1.56